Loss of ammonia: 12 computed examples (gas phase, no zero-point energy; products apart; closed-shell steps only; machine-learned potential, ±2 kJ/mol)

(reaction energy, barrier; kJ/mol)
CS/C(O)=C(\N)CN>>C=C(N)C(=O)SC.N  -25  90
COC/C(C)=N/C(N)N>>C=C(COC)/N=C\N.N  +41  200
COC/C(C)=N/C(N)N>>COC/C(C)=N/C=N.N  +50  235
NCCON=O>>C=CON=O.N  +60  285
C=CC(N)/C=N/O>>C=C/C=C/N=O.N  +93  288
NCCCC1(Br)CN=CO1>>C=CCC1(Br)CN=CO1.N  +61  291
C=CC(CN)CNC>>C=CC(=C)CNC.N  +46  291
CC(C#CC(N)=O)CO>>CC(=C=C=C=O)CO.N  +169  300
CC1=C[C@@H](N)[C@H]1Br>>C=C1C=CC1Br.N  +90  303
C=C(C)[C@@H]1SC[C@H]1N>>C=C(C)C1C=CS1.N  +81  308
CN(N)CCOCl>>C=NCCOCl.N  -39  310
CCCC(C)(N)BO>>C=C(BO)CCC.N  +53  320